Addition: 6 computed examples (gas phase, electronic energies; relative to separate molecules; closed-shell steps only)

barrier, reaction energy in kcal/mol
C=CC.N>>CCCN  61 ± 1  -14 ± 1
C=C/C=C/F.NO>>CC(/C=C/F)[NH2+][O-]  27 ± 1  1 ± 1
C=C/C=C/c1ccncc1.O=[O+][O-]>>C=C/C(=C/c1ccncc1)OOO  32 ± 2  -43 ± 1
C1=NC2=C(C1)S2.C[C@@]1(O)N[C@H]1F>>O[C@]1(C[C@@H]2C[C@H]3SC3=N2)N[C@H]1F  46 ± 1  -52 ± 1
C=C/C=C/OC.F>>CO/C=C/C(C)F  42 ± 1  -13 ± 1
Br.C=C(C)F>>CC(F)CBr  46 ± 1  -19 ± 1